Computed reactions and their energies (electronic energies, gas phase; products apart; closed-shell steps only; ±0.6 kcal/mol)

reaction, reaction energy (kcal/mol)
CCCPc1ccccc1>>CCC/P=C1\C=CC=CC1,29
CCCPc1ccccc1>>CCCP=C1C=CCC=C1,25
CCCPc1ccccc1>>C1=CC2C=C(C1)PCCC2,39
C=C[C@](C)(CN)[C@H](P)S>>C/C=C(\C)CN.PC=S,20
C=C[C@](C)(CN)[C@H](P)S>>C[C@@H]1S[C@@H](P)[C@@]1(C)CN,-8
C=C[C@](C)(CN)[C@H](P)S>>C[C@]1(CN)CCP[C@@H]1S,-24
C=C[C@](C)(CN)[C@H](P)S>>C=CC(C)(C=P)CN.S,19
C=C[C@](C)(CN)[C@H](P)S>>C=CC(C)(C=S)CN.P,23
C=C[C@](C)(CN)[C@H](P)S>>C=CC(C)CN.PC=S,22
C=C[C@](C)(CN)[C@H](P)S>>C[C@@H]1NC[C@]1(C)[C@H](P)S,4
C=C[C@](C)(CN)[C@H](P)S>>C=C[C@@H](C)[C@H](P)S.C=N,22
NCC1(N)OCCC1=S>>C=C([S-])C(=[NH2+])CN.C=O,38
NCC1(N)OCCC1=S>>N=C(CN)C(=S)CCO,7
NCC1(N)OCCC1=S>>NCC1(N)OCC=C1S,-1
NCC1(N)OCCC1=S>>NC[C@]12N[C@@]1(S)CCO2,16
CSCPc1ccc(N)cc1>>CSCPC1=CCC(=N)C=C1,28